Ring closure (ring of 4), calculated (gas phase, electronic energies; closed-shell steps only; ±0.6 kcal/mol)

(reaction energy; kcal/mol)
- CP(C)CC#[NH+] → C[P+]1(C)C[C]N1: +8.9
- C=C(C(C)=N)C(F)CS → CC1=C(C(F)CS)CN1: +19.4
- C=C(O)C(Br)=C=CC → C/C=C1\CC(O)=C1Br: -8.3
- C/C(F)=C(/CO)C(=O)Cl → CC1(F)OC(Cl)=C1CO: +28.1
- C=C(C)/C=C1\OCP1F → CC1=CC2(C1)OCP2F: +10.0
- C=C1COCC=C1C → CC1=C2COCC1C2: +54.2
- C=NC(/C=C\F)=C/C → CC1CN=C1/C=C\F: -2.4
- C=C=C(/C=C/C)CBr → C=C1C(CBr)=CC1C: -3.2
- CN(C)CC#[NH+] → C[N+]1(C)C[C]N1: +51.7
- [NH+]#CCCN → N=C1CC[NH2+]1: -1.1
- C=C(S)C(C)N=O → CC1C(=[SH+])CN1[O-]: +28.4
- C=C(O)/C(BS)=C(\C)F → CC1(F)CC(O)=C1BS: -1.1